Calculated relative energies of isomers, eV (electronic energies, gas phase; best shapes found)

N=C=CCC(=N)F < N=C(F)C1C=C1N < N=C(F)/C=C\[C]N
0.00, 0.91 ± 0.02, 1.05 ± 0.02

COC(=O)COC(C)=N < COCC(=O)OC(C)=N < C=C1NC(O)(OC)CO1 < CO/C(O)=C\OC(C)=N < CO/C([O-])=C/OC(C)=[NH2+]
0.00, 0.53 ± 0.03, 0.94 ± 0.03, 1.41 ± 0.03, 1.63 ± 0.03

CC(=N)OCS(C)(=O)=O < C=C(N)OCS(C)(=O)=O < CC1=NS(C)(=O)(O)CO1 < C=S1(=O)COC(C)(N)O1 < CC(=N)OC=S(C)(=O)O < C=S(=O)(O)COC(C)=N < C=C1NS(C)(=O)(O)CO1
0.00, 0.50 ± 0.03, 1.73 ± 0.03, 1.88 ± 0.03, 2.04 ± 0.03, 2.07 ± 0.03, 2.39 ± 0.03

CNC(=O)C#COC < C/N=C(/O)C#COC < COC#CC(=N)OC < CNC(O)=C=C1CO1
0.00, 0.53 ± 0.02, 0.72 ± 0.02, 1.22 ± 0.03

CC(C)CC(=N)OCON=O < CC(C)CC(=N)OC[N+](=O)[O-] < CC(C)CC(=N)O/C=[N+](\[O-])O < CC(C)/C=C(\[NH-])OC[N+](=O)O
0.00, 0.21 ± 0.03, 0.85 ± 0.03, 2.47 ± 0.09

C[Si](F)(S)C=S < C[SiH](F)SC=S < C[Si@]1(F)S[C@H]1S < C[SiH](F)C1SS1 < C[SiH](F)C=S=S
0.00, 0.18 ± 0.02, 0.27 ± 0.02, 0.70 ± 0.02, 0.93 ± 0.02